Isomers by computed energy, kJ/mol (gas phase, electronic energies; best shapes found; ±2 kJ/mol)

isomer,energy
C/C=C(\C)B(N)N,0
CCC1(C)NB1N,142
C/C=C(\C)[B-](=N)[NH3+],184